Easiest reactions found, calculated (gas phase, electronic energies; ±3 kJ/mol)

Reactions of O/C=N/C1(F)OCNO1
1. O=CNC1(F)OCNO1; Ea = 154 kJ/mol, ΔE -44 kJ/mol  ([1,3] hydrogen shift)